[1,5] hydrogen shift, calculated barrier and reaction energy (gas phase, electronic energies; closed-shell steps only; ±0.6 kcal/mol)

(barrier, reaction energy; kcal/mol)
C1=CN2CCC=C12 | C1=CC2=CCN2C1 | 53.4 | -3.5
C=C(O)C1=C(C#N)C1 | C/C(O)=C1C=C/1C#N | 89.2 | 13.5
[NH+]#CN(CCN)[N+](=O)[O-] | N#CN(CCN)[N+](=O)O | 39.1 | 12.0
CN1CCCC=C1C=S | CN1CCC=C/C1=C\S | 61.1 | -1.2
CC/N=C/C=C(/C)F | C/C=N/C=C\C(C)F | 78.0 | 1.2
N/C=C/C=C(\O)C(N)=O | NC/C=C\C(=O)C(N)=O | 34.7 | 5.0